Easiest reactions found, calculated (electronic energies, gas phase; reactants and products apart; closed-shell steps only; machine-learned potential)

Start: C=C/N=C(\N=N\CC)C(C)C
- CCN1CC=NC(C(C)C)=N1: Ea = 15.4 ± 0.8 kcal/mol; ΔE = -20.2 ± 0.8 kcal/mol  (ring closure (ring of 6))
- CC[NH+]1C=C[N-]C(C(C)C)=N1: Ea = 56.4 ± 0.8 kcal/mol; ΔE = -0.6 ± 0.8 kcal/mol

Start: C[C@H]([C@H](C)F)[C@H](C)CO
- C=C[C@@H](C)[C@H](C)CO.F: Ea = 61.0 ± 0.6 kcal/mol; ΔE = 17.3 ± 0.6 kcal/mol  (loss of hydrogen fluoride)
- C/C=C(/C)C(C)CO.F: Ea = 63.8 ± 0.6 kcal/mol; ΔE = 14.7 ± 0.7 kcal/mol  (loss of hydrogen fluoride)
- C[C@@H](C[C@H](C)O)[C@H](C)F: Ea = 103.1 ± 0.7 kcal/mol; ΔE = -3.6 ± 0.6 kcal/mol

Start: NOCC(O)O
- NOCC=O.O: Ea = 46.8 ± 0.4 kcal/mol; ΔE = 12.8 ± 0.4 kcal/mol  (loss of water)
- NO/C=C/O.O: Ea = 75.5 ± 0.4 kcal/mol; ΔE = 22.4 ± 0.5 kcal/mol  (loss of water)
- NOCC(=O)O.[H][H]: Ea = 82.5 ± 0.5 kcal/mol; ΔE = 8.4 ± 0.4 kcal/mol  (loss of hydrogen)

Start: CC12CN1CON2
- C=NC/C(C)=[NH+]/[O-]: Ea = 44.2 ± 0.6 kcal/mol; ΔE = -0.9 ± 0.5 kcal/mol
- CC1(C)N=CON1: Ea = 67.2 ± 2.1 kcal/mol; ΔE = -27.0 ± 0.5 kcal/mol
- CC1=NOCN1C: Ea = 82.2 ± 0.5 kcal/mol; ΔE = -20.8 ± 0.5 kcal/mol

Start: CCCCCSN
- CCCCC=S.N: Ea = 59.7 ± 0.5 kcal/mol; ΔE = 9.2 ± 0.5 kcal/mol  (loss of ammonia)
- CCCCC[NH2+][S-]: Ea = 80.7 ± 0.5 kcal/mol; ΔE = 17.1 ± 0.5 kcal/mol  ([1,2] shift of a group)

Start: CO[C@]1(C#N)CSOS[C@@H]1Cl
- C=O.N=C=C1CSOSC1Cl: Ea = 65.3 ± 0.8 kcal/mol; ΔE = 30.6 ± 0.8 kcal/mol  (loss of formaldehyde)

Start: C=CCC#[N+][BH-](C)C
- C=CCC(=N)B(C)C: Ea = 42.2 ± 0.6 kcal/mol; ΔE = -3.0 ± 0.6 kcal/mol
- C=CCC(C)=NBC: Ea = 60.6 ± 0.6 kcal/mol; ΔE = -21.1 ± 0.6 kcal/mol  ([1,3] shift of a group)
- C[BH-](C)[N+]1=CC=CC1: Ea = 73.8 ± 0.7 kcal/mol; ΔE = -16.1 ± 0.6 kcal/mol
- C=C/C=C\N(C)BC: Ea = 74.0 ± 2.1 kcal/mol; ΔE = -17.6 ± 0.6 kcal/mol
- CB(C)N[C@@]12C[C@H]1C2: Ea = 77.5 ± 0.6 kcal/mol; ΔE = -4.9 ± 0.6 kcal/mol

Start: C=CO/C(C=N)=N/CC
- C=COC(=C/N)/N=C/C: Ea = 45.9 ± 0.6 kcal/mol; ΔE = 0.5 ± 0.6 kcal/mol  ([1,5] hydrogen shift)
- CCN=C=CNCC=O: Ea = 57.6 ± 0.6 kcal/mol; ΔE = 12.0 ± 0.6 kcal/mol  ([3,3] sigmatropic shift)
- C=COC1(/N=C/C)CN1: Ea = 64.7 ± 2.1 kcal/mol; ΔE = 15.0 ± 0.6 kcal/mol
- C=COC1=C[NH2+]CC[N-]1: Ea = 66.9 ± 2.1 kcal/mol; ΔE = 32.8 ± 0.6 kcal/mol
- C=C=O.CCN=C=CN: Ea = 72.5 ± 0.7 kcal/mol; ΔE = 28.0 ± 0.6 kcal/mol  (loss of ketene)
- C#C.CC/N=C(/O)C=N: Ea = 86.8 ± 0.6 kcal/mol; ΔE = 28.8 ± 0.6 kcal/mol  (loss of acetylene)

Start: N/C(O)=C(/N)S.NCC=S
- N=C(S)C(N)(O)SCCN: Ea = 12.4 ± 0.7 kcal/mol; ΔE = -26.4 ± 0.7 kcal/mol  (addition)
- NCCSC(N)(S)C(N)=O: Ea = 13.0 ± 0.7 kcal/mol; ΔE = -37.5 ± 0.7 kcal/mol  (addition)
- N/C=C\S[C@](N)(O)[C@@H](N)S: Ea = 21.9 ± 0.7 kcal/mol; ΔE = -20.1 ± 0.7 kcal/mol  (addition)

Start: O[BH2-][O+]1CC1
- CCOBO: Ea = 42.9 ± 0.4 kcal/mol; ΔE = -74.0 ± 0.3 kcal/mol

Start: C=CC1(ON)CCCC1
- C1CCC2(C1)CCNO2: Ea = 89.5 ± 0.6 kcal/mol; ΔE = -15.5 ± 0.6 kcal/mol

Start: CNC(OC)C(C)=C=C(C)O
- CNC(OC)/C(C)=C\C(C)=O: Ea = 48.0 ± 0.8 kcal/mol; ΔE = -23.2 ± 0.8 kcal/mol  ([1,3] hydrogen shift)
- C/N=C\C(C)=C=C(C)O.CO: Ea = 52.3 ± 0.8 kcal/mol; ΔE = 16.1 ± 0.8 kcal/mol  (loss of methanol)
- C/N=C/OC.CC=C=C(C)O: Ea = 78.2 ± 0.8 kcal/mol; ΔE = 11.4 ± 0.8 kcal/mol
- C.CNC(C#CC(C)=O)OC: Ea = 81.0 ± 0.8 kcal/mol; ΔE = 13.5 ± 0.8 kcal/mol  (loss of methane)
- C.CNC(OC)C(C)=C=C=O: Ea = 93.9 ± 0.8 kcal/mol; ΔE = 12.9 ± 0.8 kcal/mol  (loss of methane)
- CO[C@H]1C(C)=C([C@@H](C)O)N1C: Ea = 94.4 ± 0.8 kcal/mol; ΔE = -2.1 ± 0.8 kcal/mol